Loss of hydrogen sulfide, calculated barrier and reaction energy (gas phase, electronic energies; products apart; closed-shell steps only; ±0.03 eV)

barrier, reaction energy in eV
- CC(S)NN(C)CN → C/C=N/N(C)CN.S: 1.72, 0.49
- CC(C)C1(S)CO1 → CC(C)=C1CO1.S: 3.12, 1.23
- CC(C)=C1CC(S)N1 → CC(C)=C1CC=N1.S: 2.05, 0.85
- CC(C)=C(F)CC(C)S → C/C=C/C(F)=C(C)C.S: 3.00, 0.75
- N=C=CCCCS → C=CCC=C=N.S: 3.17, 0.91
- C[C@H]1C[C@@](C)(S)OCC1=O → CC1=CC(C)C(=O)CO1.S: 2.32, 0.81
- CCC(N)(S)/C=C(\C)O → CCC(=N)/C=C(\C)O.S: 1.49, 0.37
- CC(C)C(CN)C(S)S → CC(C)C(C=S)CN.S: 1.84, 0.71
- CC1C=C=C(C(C)(S)S)CO1 → CC(=S)C1=C=CC(C)OC1.S: 2.01, 0.45
- CCC(N)(S)OCC(C)=N → CCC(=N)OCC(C)=N.S: 1.31, 0.23